Calculated barriers (electronic energies, gas phase; closed-shell steps only)

**CNC(CO)CCN**

| product | barrier (kJ/mol) | kind |
|---|---|---|
| C=C(CCN)NC.O | 321 ± 2 | loss of water |
| C=O.CNCCCN | 415 ± 2 | loss of formaldehyde |


**C=C(C)[C@@H](CCO)[C@@H](C)F**

| product | barrier (kJ/mol) | kind |
|---|---|---|
| C[C@@H](F)[C@@H]1CCOC1(C)C | 223 ± 3 |  |
| C=CC(CCO)C(=C)C.F | 255 ± 3 | loss of hydrogen fluoride |
| CC1(C)C[C@@H](F)[C@@H]1CCO | 323 ± 9 |  |
| C[C@@H](F)[C@@H]1[C@@H](CO)C1(C)C | 339 ± 3 |  |
| C=C(C)[C@@H](C)[C@@H](C)F.C=O | 410 ± 3 | loss of formaldehyde |